Computed reactions and their energies (gas phase, electronic energies; reactants and products apart; closed-shell steps only; from a machine-learned potential, ±3 kJ/mol)

CCO[NH:1]CF.S=C1CC1=[CH2:2]>>CCO[NH+:1](CF)[CH2:2]C1=C([S-])C1
formed N1–C2
ΔE = +30 kJ/mol

C1C(=[CH2:2])C1=[S:3].C[CH2:1]ONCF>>C[CH:1](ONCF)[CH2:2]C1=C([SH:3])C1
broken C1–H4; formed C1–C2, H4–S3
ΔE = -91 kJ/mol

C1C(=[CH2:2])C1=[S:3].CCON[CH2:1]F>>CCON[CH:1](F)[CH2:2]C1=C([SH:3])C1
broken C1–H4; formed C1–C2, H4–S3
ΔE = -92 kJ/mol

C1C(=[CH2:2])C1=[S:3].FCNOC[CH3:1]>>FCNOC[CH2:1][S:3]C1=C([CH3:2])C1
broken C1–H4; formed C1–S3, H4–C2
ΔE = -79 kJ/mol

C1C(=[CH2:2])C1=[S:3].FCNOC[CH3:1]>>FCNOC[CH2:1][CH2:2]C1=C([SH:3])C1
broken C1–H4; formed C1–C2, H4–S3
ΔE = -76 kJ/mol

---

C[CH:1]=C=[CH:2][O:3][CH2:4]Br>>Br[CH:4]=[O:3].C[CH2:1]C#[CH:2]
broken C2–O3, C4–H5; formed C1–H5
ΔE = +12 kJ/mol

CC=C=[CH:1][O:2][CH2:3][Br:4]>>CC=C=[CH:1][Br:4].[O:2]=[CH2:3]
broken C1–O2, C3–Br4; formed C1–Br4
ΔE = +60 kJ/mol

BrC[O:3][CH:2]=C=C[CH3:1]>>BrC[OH:3].C(C=[CH2:1])#[CH:2]
broken C1–H4, C2–O3; formed O3–H4
ΔE = +71 kJ/mol

---

C[N:2]([CH3:1])[CH:3](Cl)C#[N:4]>>C[N:2]=[CH2:1].Cl[CH:3]=C=[NH:4]
broken C1–H5, N2–C3; formed N4–H5
ΔE = +195 kJ/mol

C[N:1]([CH3:2])[CH:3](C#N)[Cl:4]>>C/[N:1]=[CH:3]/C#N.[CH3:2][Cl:4]
broken N1–C2, C3–Cl4; formed C2–Cl4
ΔE = +66 kJ/mol

CN(C(Cl)C#[N:2])[CH3:1]>>CN1C(Cl)[C][NH:2][CH2:1]1
broken C1–H3; formed C1–N2, N2–H3
ΔE = +135 kJ/mol

C[N:2]([CH3:1])[CH:3](C#N)[Cl:4]>>C[N:2]([CH:3](C#N)[CH3:1])[Cl:4]
broken C1–N2, C3–Cl4; formed C1–C3, N2–Cl4
ΔE = +71 kJ/mol

CN(C)[CH:1](Cl)C#[N:2]>>CN(C)[C:1](Cl)=C=[NH:2]
broken C1–H3; formed N2–H3
ΔE = +129 kJ/mol

---

C[C@@:1]1(CO)[C@H:2](F)[S:3][C@@:4]1(N)CN>>C/[C:1](CO)=[C:4](/N)CN.F[CH:2]=[S:3]
broken C1–C2, S3–C4
ΔE = +122 kJ/mol

C[C@@]1(CO)[C@H](F)[S:1][C@:2]1(CN)[NH2:3]>>C[C@@](CO)([C@H](F)[SH:1])[C:2](CN)=[NH:3]
broken S1–C2, N3–H4; formed S1–H4
ΔE = +25 kJ/mol

C[C@@:1]1(CO)[C@H:2](F)[S:3][C@@:4]1(N)CN>>C/[C:1](CO)=[CH:2]/F.NC[C:4](N)=[S:3]
broken C1–C4, C2–S3
ΔE = +57 kJ/mol

C[C@]1(CO)[C@@](CN)([NH2:3])[S:2][C@H:1]1F>>C[C@]1(CO)[C@](CN)([S-:2])[NH2+:3][C@H:1]1F
broken C1–S2; formed C1–N3
ΔE = +108 kJ/mol

---

ClC/[Si-:2]=[O+]/C=C\[NH2:1]>>ClC[SiH:2]1OC=C[NH:1]1
broken N1–H3; formed N1–Si2, Si2–H3
ΔE = -198 kJ/mol

---

C[C@H]1C[N:1]2CCCC[C@@:2]12[OH:3]>>CC1C[NH:1]CCCC[C:2]1=[O:3]
broken N1–C2, O3–H4; formed N1–H4
ΔE = -34 kJ/mol

C[C@H:1]1[CH2:2][N:3]2CCCC[C@@:4]12O>>C[CH:1]=[CH2:2].O[C:4]1=[N:3]CCCC1
broken C1–C4, C2–N3
ΔE = +15 kJ/mol

C[C@H:1]1CN2CCCC[C@:2]21[OH:3]>>C[CH2:1]CN1CCCC[C:2]1=[O:3]
broken C1–C2, O3–H4; formed C1–H4
ΔE = -113 kJ/mol

C[C@H]1CN2CCC[CH2:1][C@@:2]12[OH:3]>>CC1CN(CCC[CH3:1])[C:2]1=[O:3]
broken C1–C2, O3–H4; formed C1–H4
ΔE = -39 kJ/mol

---

CN=[C:1]=N[CH:2]1C[O:3]1>>C/N=[C:1]1/N=[CH:2]C[O:3]1
broken C2–O3; formed C1–O3
ΔE = -125 kJ/mol

CN=[C:1]=N[CH:2]1[CH2:3][O:4]1>>C/N=[CH:1]/N=[CH:2]\[CH:3]=[O:4]
broken C2–O4, C3–H5; formed C1–H5
ΔE = -55 kJ/mol

CN=[C:1]=N[CH:2]1[CH2:3][O:4]1>>C/N=[CH:1]\N=[CH:2]/[CH:3]=[O:4]
broken C2–O4, C3–H5; formed C1–H5
ΔE = -47 kJ/mol

CN=C=N[CH:1]1[CH2:2][O:3]1>>CN=C=N[CH2:1][CH:2]=[O:3]
broken C1–O3, C2–H4; formed C1–H4
ΔE = -83 kJ/mol

CN=C=N[CH:1]1[CH2:2][O:3]1>>CN=C=N[C:1]([CH3:2])=[O:3]
broken C1–H4, C2–O3; formed C2–H4
ΔE = -154 kJ/mol

---

CC[P:2](C(Cl)=[CH2:1])[CH2:3][CH2:4]C>>CC/[P:2]=C(\Cl)[CH3:1].C[CH:4]=[CH2:3]
broken P2–C3, C4–H5; formed C1–H5
ΔE = +110 kJ/mol

CC[P:2](C(Cl)=[CH2:1])[CH2:3][CH2:4]C>>CC/[P:2]=C(/Cl)[CH3:1].C[CH:4]=[CH2:3]
broken P2–C3, C4–H5; formed C1–H5
ΔE = +120 kJ/mol

CCC[P:2](C(Cl)=[CH2:1])[CH2:3][CH3:4]>>CCC/[P:2]=C(\Cl)[CH3:1].[CH2:3]=[CH2:4]
broken P2–C3, C4–H5; formed C1–H5
ΔE = +119 kJ/mol

CCCP(C(Cl)=[CH2:1])[CH2:2]C>>CCC/P(=C(\Cl)[CH3:1])=[CH:2]/C
broken C2–H3; formed C1–H3
ΔE = +165 kJ/mol

CCCP(C[CH3:3])[C:2](Cl)=[CH2:1]>>CCCP1C[CH2:3][CH2:1][CH:2]1Cl
broken C3–H4; formed C1–C3, C2–H4
ΔE = -65 kJ/mol

CCP(CC[CH3:3])[C:2](Cl)=[CH2:1]>>CCP1CC[CH2:3][CH2:1][CH:2]1Cl
broken C3–H4; formed C1–C3, C2–H4
ΔE = -82 kJ/mol

---

Br[C:2](C1CP1)=[O:1].C1=CC1C([OH:3])=[S:4]>>Br[C@@:2]([C@@H]1CP1)([OH:1])[S:4]C(C1C=C1)=[O:3]
broken O3–H5; formed O1–H5, C2–S4
ΔE = -32 kJ/mol

O=[C:1](C1CP1)[Br:2].S=C(C1C=C1)[OH:3]>>O=[C:1](C1CP1)[O:3]C(=S)C1C=C1.[BrH:2]
broken C1–Br2, O3–H4; formed C1–O3, Br2–H4
ΔE = +16 kJ/mol

Br[C:2](C1CP1)=[O:1].S=C(C1C=C1)[OH:3]>>S=C(C1C=C1)[O:3][C@:2](Br)([C@@H]1CP1)[OH:1]
broken O3–H4; formed O1–H4, C2–O3
ΔE = +28 kJ/mol

---

C/C=C1\C(C)(C)[NH:3][CH2:2][S:1]1>>C/C=C(\C(C)(C)[N:3]=[CH2:2])[SH:1]
broken S1–C2, N3–H4; formed S1–H4
ΔE = +91 kJ/mol

---

C/[C:1](F)=C1/CC(=[S:2])[CH2:3][NH:4]1>>C[C:1]1(F)C(=[NH:4])CC(=[CH2:3])[S:2]1
broken C3–N4; formed C1–S2
ΔE = -44 kJ/mol

F/C([CH3:1])=[C:2]1\C[C:3](=[S:4])CN1>>FC(=[CH2:1])[C@:2]12C[C@@:3]1([SH:4])CN2
broken C1–H5; formed C2–C3, S4–H5
ΔE = +137 kJ/mol

C/[C:1](F)=C1/CC(=S)[CH2:2]N1>>C[CH:1](F)C1=[NH+][CH:2]=C([S-])C1
broken C2–H3; formed C1–H3
ΔE = +26 kJ/mol

C/C(F)=C1/C[C:1](=[S:2])C[NH:3]1>>C/C(F)=C1/C[C:1]2([SH:2])C[N:3]12
broken N3–H4; formed C1–N3, S2–H4
ΔE = +143 kJ/mol

S=C1CN/C(=[C:2](\[CH3:1])[F:3])C1>>S=C1CNC(=[C:2]=[CH2:1])C1.[FH:3]
broken C1–H4, C2–F3; formed F3–H4
ΔE = +115 kJ/mol

---

CC[C:1](C[SiH3])([CH3:2])[N:3](C)C>>CC[C:1](C[SiH3])=[CH2:2].C[NH:3]C
broken C1–N3, C2–H4; formed N3–H4
ΔE = +71 kJ/mol

CN(C)[C:2](C)([CH2:1]C)[CH2:3][SiH3]>>CN(C)/[C:2](C)=[CH:1]/C.[SiH3][CH3:3]
broken C1–H4, C2–C3; formed C3–H4
ΔE = +63 kJ/mol

CCC(C)(C[SiH3])[N:1]([CH3:2])[CH3:3]>>CCC(C)(C[SiH3])[N:1]=[CH2:3].[CH4:2]
broken N1–C2, C3–H4; formed C2–H4
ΔE = +31 kJ/mol

CN(C)[C:2](C[SiH3])([CH2:1]C)[CH3:3]>>CN(C)[C:2](C[SiH3])=[CH2:3].C[CH3:1]
broken C1–C2, C3–H4; formed C1–H4
ΔE = +64 kJ/mol

CN(C)[C:2](C)([CH2:1]C)[CH2:3][SiH3]>>CN(C)/[C:2](C)=[CH:3]/[SiH3].C[CH3:1]
broken C1–C2, C3–H4; formed C1–H4
ΔE = +54 kJ/mol

CN(C)C(C)([CH2:1]C)[CH2:2][SiH3:3]>>CN(C)C(C)([CH:1](C)[SiH3:3])[CH3:2]
broken C1–H4, C2–Si3; formed C1–Si3, C2–H4
ΔE = +3 kJ/mol